Lowest calculated barriers found (electronic energies, gas phase; ±0.03 eV)

reaction, barrier, reaction energy (eV)
O=C1CBOC1=C1CC1 >> C=C1COC2=C1OBC2  1.73  -0.23
O=C1CBOC1=C1CC1 >> C=C1OBOC1=C1CC1  2.35  -0.89
O=C1CBOC1=C1CC1 >> O=C=CBOC=C1CC1  3.25  0.47
O=C1CBOC1=C1CC1 >> C=C/C=C1\OBCC1=O  3.26  -0.94